Lowest calculated barriers found (electronic energies, gas phase; products apart; closed-shell steps only; ±3 kJ/mol)

reaction, reaction energy, barrier (kJ/mol)
CCCC(CCO)NC>>CCC/C=C/CO.CN,+71,271
CCCC(CCO)NC>>C=O.CCCC(C)NC,+72,397
CCCC(CCO)NC>>C/N=C/CCO.CCC,+42,408
CCCC(CCO)NC>>CCC.CN/C=C\CO,+72,421
CCCC(CCO)NC>>CC/C=C/NC.CCO,+71,427